Calculated barriers (electronic energies, gas phase; relative to separate molecules; closed-shell steps only)

OCCCO[SiH2]c1cccs1

| product | barrier (kcal/mol) |
|---|---|
| CCCO[SiH](O)c1cccs1 | 68.5 ± 0.8 |
| C=CCO.O[SiH2]c1cccs1 | 69.5 ± 0.8 |
| C=CCO[SiH2]c1cccs1.O | 72.8 ± 0.8 |
| CCCO.O=[SiH]c1cccs1 | 83.1 ± 0.8 |
| OC[C@H]1CO[SiH2][C@H]2C=C[C@H]1S2 | 93.0 ± 0.8 |
| C=O.CCO[SiH2]c1cccs1 | 94.4 ± 0.8 |
| OCCCO[SiH2]C=C=CC=S | 96.2 ± 0.8 |

COC1CN=CCP1

| product | barrier (kcal/mol) |
|---|---|
| C1=NCC=PC1.CO | 51.3 ± 0.6 |
| C=CN=C.COC=P | 57.2 ± 0.6 |
| CO/C=C\N=C/CP | 65.5 ± 0.6 |
| C=C=NCC(P)OC | 74.8 ± 2.1 |

CN(C)CO[SiH2]S(C)(=O)=O

| product | barrier (kcal/mol) |
|---|---|
| CN(C)CO[SiH2]OS(C)=O | 16.0 ± 0.7 |
| CN(C)CO[SiH]=S(C)(=O)O | 51.2 ± 0.7 |
| CN(C)C=O.CS(=O)(=O)[SiH3] | 51.7 ± 0.7 |
| C=S(=O)(O)[SiH2]OCN(C)C | 60.8 ± 0.7 |
| CNC.O=S1(=O)CCO[SiH2]1 | 95.0 ± 0.8 |
| CCS(=O)(=O)[SiH2]OCNC | 101.9 ± 0.7 |

COCCC(O)CNN

| product | barrier (kcal/mol) |
|---|---|
| COCCC(O)C=N.N | 74.1 ± 0.6 |
| CNN.COCCC=O | 90.5 ± 0.6 |
| CCOC.NNCC=O | 99.3 ± 0.6 |

O=CBr.O[C@H]1C(=S)[C@@H]1F

| product | barrier (kcal/mol) |
|---|---|
| Br.O=CO[C@H]1C(=S)[C@@H]1F | 22.4 ± 0.7 |
| O[C@H](Br)O[C@H]1C(=S)[C@@H]1F | 38.6 ± 0.7 |
| O[C@@H](Br)O[C@H]1C(=S)[C@@H]1F | 40.1 ± 0.7 |
| OC1=C(SOCBr)C1F | 46.9 ± 0.6 |

ClC1CCS1

| product | barrier (kcal/mol) |
|---|---|
| Cl[S+]1[CH-]CC1 | 45.3 ± 0.4 |
| C1=CSC1.Cl | 46.9 ± 0.4 |
| C=C.S=CCl | 67.2 ± 2.0 |
| ClC1CSC1 | 74.5 ± 0.4 |